Calculated relative energies of isomers, kcal/mol (gas phase, no zero-point energy; best shapes found; ±0.6 kcal/mol)

O=C1OBOC1F  0
O=C1O[BH2-][O+]=C1F  41
BOC(=O)C(=O)F  44

C=CN1CCCB1NC  0
C=N[BH-]1CCC/[N+]1=C\C  41
C=NBCCC/N=C/C  50
C=CN1CCCBN1C  52
C/C=[N+]1/CCC=[BH-]N1C  96